Isomers by computed energy, kcal/mol (electronic energies, gas phase; best shapes found; machine-learned potential, ±0.6 kcal/mol)

CSCOC(C)C(=O)O < COC(=O)COCSC < CO/C(O)=C\OCSC
0.0, 12.6, 42.6